Computed reactions and their energies (gas phase, electronic energies; products apart; closed-shell steps only; ±0.6 kcal/mol)

Reactant: C=C=C(C)CCNC
Product: C=CC(=C)C.C=NC
Reaction energy: +4.7 kcal/mol

Reactant: C=C[Si](O)(CC)NC
Product: C=C.CC[Si](=O)NC
Reaction energy: +34.2 kcal/mol

Reactant: C=C[Si](O)(CC)NC
Product: C=C[Si](=O)NC.CC
Reaction energy: +32.2 kcal/mol

Reactant: C=C[Si](O)(CC)NC
Product: CC[Si@]1(NC)O[C@@H]1C
Reaction energy: +27.7 kcal/mol

Reactant: C=C[Si](O)(CC)NC
Product: CC[Si@]1(NC)O[C@H]1C
Reaction energy: +28.2 kcal/mol

Reactant: C=C[Si](O)(CC)NC
Product: CC[Si@]1(O)[C@@H](C)N1C
Reaction energy: +25.2 kcal/mol

Reactant: C=C[Si](O)(CC)NC
Product: C=C/[Si](O)=N/C.CC
Reaction energy: +47.2 kcal/mol

Reactant: C=C[Si](O)(CC)NC
Product: C=C.CC/[Si](O)=N/C
Reaction energy: +50.5 kcal/mol

Reactant: C=C[Si](O)(CC)NC
Product: CC[Si]1(O)CCCN1
Reaction energy: -17.9 kcal/mol

Reactant: NC1(O)CCN=N1
Product: N.O=C1CCN=N1
Reaction energy: +9.0 kcal/mol

Reactant: NC1(O)CCN=N1
Product: N=NCCC(N)=O
Reaction energy: -4.3 kcal/mol

Reactant: NC1(O)CCN=N1
Product: N.OC1=NN=CC1
Reaction energy: +6.9 kcal/mol

Reactant: NC1(O)CCN=N1
Product: N=NCCC(=N)O
Reaction energy: +7.1 kcal/mol

Reactant: NC1(O)CCN=N1
Product: NC1=NN=CC1.O
Reaction energy: +3.7 kcal/mol

Reactant: NC1(O)CCN=N1
Product: N=C1CCN=N1.O
Reaction energy: +14.8 kcal/mol

Reactant: NC1(O)CCN=N1
Product: NC1=CCN=N1.O
Reaction energy: +11.8 kcal/mol

Reactant: CC[Br+]C(C)(C)C
Product: CCC(C)(C)[Br+]C
Reaction energy: +3.6 kcal/mol